Calculated reactions, lowest barriers found (electronic energies, gas phase; relative to separate molecules; products apart, ions in contact; machine-learned potential)

Reactant: BC.O=C1C=CC(=O)C(B(O)O)=C1
Product: CBC1(B(O)O)CC(=O)C=CC1=O
Barrier: -1 ± 1 kcal/mol
Reaction energy: -31 ± 1 kcal/mol

* * *

Reactant: OC1(F)CCN1
Product: F.O=C1CCN1
Barrier: 24 ± 1 kcal/mol
Reaction energy: -4 ± 1 kcal/mol

Reactant: OC1(F)CCN1
Product: NCCC(=O)F
Barrier: 37 ± 1 kcal/mol
Reaction energy: -21 ± 1 kcal/mol

Reactant: OC1(F)CCN1
Product: F.OC1=CCN1
Barrier: 47 ± 1 kcal/mol
Reaction energy: 28 ± 1 kcal/mol

Reactant: OC1(F)CCN1
Product: C=C(O)F.C=N
Barrier: 60 ± 2 kcal/mol
Reaction energy: 26 ± 1 kcal/mol

Reactant: OC1(F)CCN1
Product: FC1=NCC1.O
Barrier: 64 ± 1 kcal/mol
Reaction energy: 18 ± 1 kcal/mol

Reactant: OC1(F)CCN1
Product: CCNC(=O)F
Barrier: 68 ± 1 kcal/mol
Reaction energy: -31 ± 1 kcal/mol

* * *

Reactant: C=CN(C)C.O=C1C=CC(=O)C(S)=C1
Product: CC=[N+](C)C.O=C1C=CC(=O)C([S-])=C1
Barrier: 8 ± 1 kcal/mol
Reaction energy: 0 ± 1 kcal/mol

* * *

Reactant: N#CCC1=CC(=O)C=CC1=O.[N-]=[N+]=N
Product: N#CC[C@@]12N=NN[C@@H]1C(=O)C=CC2=O
Barrier: 18 ± 1 kcal/mol
Reaction energy: -17 ± 1 kcal/mol

Reactant: N#CCC1=CC(=O)C=CC1=O.[N-]=[N+]=N
Product: N#CC[C@@]12NN=N[C@@H]1C(=O)C=CC2=O
Barrier: 21 ± 1 kcal/mol
Reaction energy: -14 ± 1 kcal/mol

Reactant: N#CCC1=CC(=O)C=CC1=O.[N-]=[N+]=N
Product: N#CCC1=CC(=O)C(N=[N+]=[N-])CC1=O
Barrier: 32 ± 1 kcal/mol
Reaction energy: -12 ± 1 kcal/mol

Reactant: N#CCC1=CC(=O)C=CC1=O.[N-]=[N+]=N
Product: N#CC[C@@H]1C(=O)C=CC(=O)[C@H]1N=[N+]=[N-]
Barrier: 34 ± 1 kcal/mol
Reaction energy: -11 ± 1 kcal/mol

Reactant: N#CCC1=CC(=O)C=CC1=O.[N-]=[N+]=N
Product: N#CCC1=CC(=O)[C@@H]2N[C@@H]2C1=O.N#N
Barrier: 37 ± 1 kcal/mol
Reaction energy: -50 ± 1 kcal/mol

* * *

Reactant: NCN([SiH3])C(=O)Cl
Product: NCN=C=O.[SiH3]Cl
Barrier: 26 ± 1 kcal/mol
Reaction energy: 4 ± 1 kcal/mol

Reactant: NCN([SiH3])C(=O)Cl
Product: C=N.O/C(Cl)=N/[SiH3]
Barrier: 36 ± 1 kcal/mol
Reaction energy: 37 ± 1 kcal/mol

Reactant: NCN([SiH3])C(=O)Cl
Product: Cl.O=C1NCN1[SiH3]
Barrier: 37 ± 1 kcal/mol
Reaction energy: 19 ± 1 kcal/mol

Reactant: NCN([SiH3])C(=O)Cl
Product: C=N.O/C(Cl)=N\[SiH3]
Barrier: 45 ± 1 kcal/mol
Reaction energy: 41 ± 1 kcal/mol

Reactant: NCN([SiH3])C(=O)Cl
Product: OC1(Cl)NCN1[SiH3]
Barrier: 72 ± 1 kcal/mol
Reaction energy: 31 ± 1 kcal/mol

* * *

Reactant: CNC.O=C1C=CC(=O)C=C1
Product: CN(C)C1(O)C=CC(=O)C=C1
Barrier: 28 ± 1 kcal/mol
Reaction energy: -8 ± 1 kcal/mol

Reactant: CNC.O=C1C=CC(=O)C=C1
Product: C[NH+](C)C1(O)[C-]=CC(=O)C=C1
Barrier: 65 ± 1 kcal/mol
Reaction energy: 45 ± 1 kcal/mol

* * *

Reactant: CS/C(O)=N\N.O=C1CCPC1
Product: CS/C(O)=N\NC1(O)CCPC1
Barrier: 31 ± 1 kcal/mol
Reaction energy: -13 ± 1 kcal/mol

Reactant: CS/C(O)=N\N.O=C1CCPC1
Product: CS/C(=N\N)OC1(O)CCPC1
Barrier: 34 ± 1 kcal/mol
Reaction energy: -10 ± 1 kcal/mol

Reactant: CS/C(O)=N\N.O=C1CCPC1
Product: CSC(O)N(N)P1CCC(=O)C1
Barrier: 67 ± 1 kcal/mol
Reaction energy: -13 ± 1 kcal/mol

* * *

Reactant: CP(C)NC(C(=O)O)[N+](=O)[O-]
Product: CP(C)/N=C/C(=O)O.O=NO
Barrier: 32 ± 1 kcal/mol
Reaction energy: 18 ± 1 kcal/mol

Reactant: CP(C)NC(C(=O)O)[N+](=O)[O-]
Product: CP(C)NC(ON=O)C(=O)O
Barrier: 38 ± 1 kcal/mol
Reaction energy: 0 ± 1 kcal/mol

Reactant: CP(C)NC(C(=O)O)[N+](=O)[O-]
Product: CP(C)(=O)NC(N=O)C(=O)O
Barrier: 43 ± 2 kcal/mol
Reaction energy: -44 ± 1 kcal/mol

Reactant: CP(C)NC(C(=O)O)[N+](=O)[O-]
Product: CP(C)[NH+]=C=C([O-])O.O=NO
Barrier: 44 ± 1 kcal/mol
Reaction energy: 48 ± 1 kcal/mol

Reactant: CP(C)NC(C(=O)O)[N+](=O)[O-]
Product: CP(C)ON=O.N=CC(=O)O
Barrier: 49 ± 1 kcal/mol
Reaction energy: 13 ± 1 kcal/mol

Reactant: CP(C)NC(C(=O)O)[N+](=O)[O-]
Product: CON([O-])C(/[NH+]=P\C)C(=O)O
Barrier: 81 ± 1 kcal/mol
Reaction energy: 47 ± 2 kcal/mol

* * *

Reactant: C=C[C@@](Br)(CF)[C@H](C)/C=N/C
Product: Br.C=C/C(CF)=C(C)/C=N/C
Barrier: 48 ± 1 kcal/mol
Reaction energy: 14 ± 1 kcal/mol

Reactant: C=C[C@@](Br)(CF)[C@H](C)/C=N/C
Product: CC1=CN(C)[C@@H](C)[C@@]1(Br)CF
Barrier: 55 ± 1 kcal/mol
Reaction energy: -17 ± 1 kcal/mol

Reactant: C=C[C@@](Br)(CF)[C@H](C)/C=N/C
Product: C/C=C(/Br)CF.C=C/C=N/C
Barrier: 61 ± 1 kcal/mol
Reaction energy: 23 ± 1 kcal/mol

Reactant: C=C[C@@](Br)(CF)[C@H](C)/C=N/C
Product: C[C@H]1CN(C)C=C[C@]1(Br)CF
Barrier: 97 ± 2 kcal/mol
Reaction energy: -20 ± 1 kcal/mol

Reactant: C=C[C@@](Br)(CF)[C@H](C)/C=N/C
Product: C/N=C1\CC[C@@](Br)(CF)[C@@H]1C
Barrier: 104 ± 1 kcal/mol
Reaction energy: -24 ± 1 kcal/mol

* * *

Reactant: NC1NCC=C1C=O
Product: NC1NC=C/C1=C/O
Barrier: 46 ± 1 kcal/mol
Reaction energy: -2 ± 1 kcal/mol

Reactant: NC1NCC=C1C=O
Product: N=CC/C(C=O)=C/N
Barrier: 52 ± 1 kcal/mol
Reaction energy: -2 ± 1 kcal/mol

Reactant: NC1NCC=C1C=O
Product: NC1[NH+]=CC/C1=C\[O-]
Barrier: 52 ± 1 kcal/mol
Reaction energy: 35 ± 1 kcal/mol

Reactant: NC1NCC=C1C=O
Product: N.O=CC1=CCN=C1
Barrier: 53 ± 1 kcal/mol
Reaction energy: 6 ± 1 kcal/mol

Reactant: NC1NCC=C1C=O
Product: N=C/C(C=O)=C\CN
Barrier: 56 ± 1 kcal/mol
Reaction energy: 9 ± 1 kcal/mol

Reactant: NC1NCC=C1C=O
Product: O=C[C@@]12CCN[C@@H]1N2
Barrier: 80 ± 1 kcal/mol
Reaction energy: 11 ± 1 kcal/mol

* * *

Reactant: CC(=O)O.CP(C)C1=CC(=O)C=CC1=O
Product: CC(=O)O[C@@H]1C(=O)C=CC(=O)[C@H]1P(C)C
Barrier: 32 ± 1 kcal/mol
Reaction energy: -6 ± 1 kcal/mol

Reactant: CC(=O)O.CP(C)C1=CC(=O)C=CC1=O
Product: C.CP(C)C1=CC(=O)C=CC1=O.O=C=O
Barrier: 66 ± 1 kcal/mol
Reaction energy: -7 ± 1 kcal/mol

* * *

Reactant: CC(S)CC(=O)NO
Product: C[C@@H]1C[C@](O)(NO)S1
Barrier: 39 ± 1 kcal/mol
Reaction energy: 18 ± 1 kcal/mol

Reactant: CC(S)CC(=O)NO
Product: C[C@@H]1C[C@@](O)(NO)S1
Barrier: 40 ± 1 kcal/mol
Reaction energy: 18 ± 1 kcal/mol

Reactant: CC(S)CC(=O)NO
Product: CC1CC(=O)S1.NO
Barrier: 42 ± 1 kcal/mol
Reaction energy: 22 ± 1 kcal/mol

Reactant: CC(S)CC(=O)NO
Product: CC(S)/C=C(/O)NO
Barrier: 67 ± 1 kcal/mol
Reaction energy: 23 ± 1 kcal/mol

Reactant: CC(S)CC(=O)NO
Product: C/C=C/C(=O)NO.S
Barrier: 69 ± 1 kcal/mol
Reaction energy: 20 ± 1 kcal/mol

Reactant: CC(S)CC(=O)NO
Product: C=CCC(=O)NO.S
Barrier: 75 ± 1 kcal/mol
Reaction energy: 24 ± 1 kcal/mol

Reactant: CC(S)CC(=O)NO
Product: CC(=O)NO.CC=S
Barrier: 87 ± 1 kcal/mol
Reaction energy: 23 ± 1 kcal/mol